Calculated reaction energies (electronic energies, gas phase; products apart; closed-shell steps only; machine-learned potential, ±3 kJ/mol)

Start: CC1(C)C[C@H]2N=C[C@H]21

| product | reaction energy (kJ/mol) | kind |
|---|---|---|
| C=C(C)CC1C=CN1 | 18 |  |
| C#N.CC1(C)C=CC1 | 14 | retro-[2+2] cycloaddition |
| C1=CN=C1.C=C(C)C | 233 | retro-[4+2] cycloaddition |
| [C-]#[N+]C1CC(C)(C)C1 | -46 |  |

---

Start: CO/C=C1\C=NCCC1

| product | reaction energy (kJ/mol) | kind |
|---|---|---|
| CO[C]C1C=NCCC1 | 188 | [1,2] hydrogen shift |
| COCC1=CN=CCC1 | 12 | [1,5] hydrogen shift |
| CO/C=C1\[C]NCCC1 | 153 | [1,2] hydrogen shift |
| C=C.C=NC=C=COC | 271 | retro-[4+2] cycloaddition |

---

Start: CS[C@]1(C=N)NC[C@H]1C

| product | reaction energy (kJ/mol) | kind |
|---|---|---|
| CC1CN=C1C=N.CS | 80 | loss of methanethiol |
| CS[C@]1([C-]=N)[NH2+]C[C@H]1C | 245 | [1,3] hydrogen shift |

---

Start: CC[C@H](C)[C@](C)(N)CCO

| product | reaction energy (kJ/mol) | kind |
|---|---|---|
| C=C(CCO)C(C)CC.N | 69 | loss of ammonia |
| CC[C-](C)C(C)([NH3+])CCO | 300 | [1,3] hydrogen shift |
| CC/C(C)=C(\C)CCO.N | 55 | loss of ammonia |
| C=O.CCC(C)C(C)(C)N | 79 | loss of formaldehyde |
| CCC(C)C(C)=N.CCO | 58 | loss of ethanol |